Calculated reaction energies (gas phase, electronic energies; reactants and products apart; closed-shell steps only; ±3 kJ/mol)

reaction, reaction energy (kJ/mol)
NCC1(P)CC1>>C=C(P)CCN  -24
NCC1(P)CC1>>CCC(=P)CN  -30
NCC1(P)CC1>>CN.P=C1CC1  138
NCC1(P)CC1>>N=CC1(P)CC1.[H][H]  117
C=C[C@@H]([C@@H](N)O)[C@H]1C=N1>>C/C=C/C1C=N1.NC=O  -11
C=C[C@@H]([C@@H](N)O)[C@H]1C=N1>>C=C[C@@H](C=O)[C@H]1C=N1.N  55
C=C[C@@H]([C@@H](N)O)[C@H]1C=N1>>N[C@@H](O)[C@H]1[C@H]2[C@H]3C[C@@H]1N23  4
C=C[C@@H]([C@@H](N)O)[C@H]1C=N1>>C/C=C/C1C=N1.N=CO  34
C=C[C@@H]([C@@H](N)O)[C@H]1C=N1>>C=C[C@@H](C=N)[C@H]1C=N1.O  63
C=C[C@@H]([C@@H](N)O)[C@H]1C=N1>>NC(O)/C=C/CN1C=C1  167
COCC(C)C.N>>CC(C)CO.CN  6
COCC(C)C.N>>C.COCC(C)N  18
C=CN(C)C.COCCCl>>COC[C@@H](Cl)[C@H](C)N(C)C  -81
C=CN(C)C.COCCCl>>CO[C@@H](CCl)[C@H](C)N(C)C  -76
CBC.COCCC#N>>COCC/C=N\B(C)C  -145
CBC.COCCC#N>>COC(CC#N)B(C)C.[H][H]  19
CBC.COCCC#N>>COCC(C#N)B(C)C.[H][H]  2
N#CO[C@@H]1[C@H]2CN21>>C=N/C=C/OC#N  -104
N#CO[C@@H]1[C@H]2CN21>>C=C/N=C\OC#N  -132
N#CO[C@@H]1[C@H]2CN21>>O=C=NC1C=NC1  -188
N#CO[C@@H]1[C@H]2CN21>>N#COC1=NCC1  -114
CCC[C@@](N)(C=O)[C@@H](C)N>>CC=N.CCC/C(N)=C/O  101
CCC[C@@](N)(C=O)[C@@H](C)N>>CC[CH-][C@@]([NH3+])(C=O)[C@@H](C)N  241
CCC[C@@](N)(C=O)[C@@H](C)N>>CCCC(=N)C=O.CCN  82
CCC[C@@](N)(C=O)[C@@H](C)N>>CCC[C@H](C(N)=O)[C@@H](C)N  -87
CN(C)C.COCC(C)=O>>COCC(C)O.[CH]N(C)C  171
CN(C)C.COCC(C)=O>>COCC(C)(O)CN(C)C  -63